Addition, calculated barrier and reaction energy (gas phase, no zero-point energy; relative to separate molecules; closed-shell steps only)

barrier, reaction energy in eV
CBC.COC(=O)OCC1CCC1 | COC(OCC1CCC1)OB(C)C | 0.48 ± 0.04 | -1.33 ± 0.04
Br.COC(=O)OC[Si](C)(C)C | COC(O)(Br)OC[Si](C)(C)C | 0.62 ± 0.03 | 0.36 ± 0.04
C=C(N)CN=O.N=CC=C=O | N/C(=C\N=O)CC(N)C=C=O | 0.91 ± 0.03 | -1.19 ± 0.03
COC(=O)OCN.O=CO | COC(O)(OC=O)OCN | 0.95 ± 0.03 | 0.46 ± 0.03
COC(=O)OCc1ccc(OC)cc1.O=[O+][O-] | COC(=O)OCc1ccc(OC)cc1OOO | 1.44 ± 0.09 | -2.05 ± 0.03
C=C=C(C)SC.CC1C=C(F)N1 | C=C[C@@](C)(SC)[C@H]1C(F)=N[C@H]1C | 1.48 ± 0.04 | -1.88 ± 0.04
Br.C#CCOC(=O)OC | C=C(Br)COC(=O)OC | 1.62 ± 0.03 | -1.49 ± 0.03
Br.C=C(C)COC(=O)OC | COC(=O)OCC(C)CBr | 1.70 ± 0.03 | -0.89 ± 0.03
COC(=O)OCCCO.CS | COC(O)(OCCCO)SC | 1.74 ± 0.03 | 0.43 ± 0.03
CC(=N)CSF.CNSC(=O)O | CN(SC(=O)O)C(C)(N)CSF | 1.74 ± 0.04 | -0.50 ± 0.04
COC(=O)OCOc1ccccc1.CS | COC(O)(OCOc1ccccc1)SC | 1.87 ± 0.05 | 0.35 ± 0.05
COC(=O)OCSC.NO | COC(O)(NO)OCSC | 1.87 ± 0.03 | 0.19 ± 0.03
COC(=O)OCCF.NO | COC(O)(NO)OCCF | 1.89 ± 0.03 | 0.24 ± 0.03
COC(=O)OCF.Nc1ccccc1 | CO[C@@](O)(OCF)[C@@H]1C=CC=CC1=N | 1.90 ± 0.04 | 1.19 ± 0.04
COC(=O)OCCC(=O)O.N | COC(N)(O)OCCC(=O)O | 2.10 ± 0.03 | 0.31 ± 0.03
C=CC1SN1C.FC1=NCC1S | CN1S[C@@H]1CCS[C@H]1CN=C1F | 2.22 ± 0.04 | -1.03 ± 0.04
C1=CCC=C1.CCCOC(=O)OC | CC[C@@H](OC(=O)OC)[C@@H]1C=CCC1 | 2.38 ± 0.09 | -0.94 ± 0.02
COC(=O)OCc1ccc(C)cc1.S | COC(=O)OCC1(S)C=CC(C)=CC1 | 2.43 ± 0.04 | 0.56 ± 0.04
COC(=O)OCc1ccc(F)cc1.P | COC(O)(P)OCc1ccc(F)cc1 | 2.52 ± 0.04 | 0.59 ± 0.04
COC(=O)OCc1ccncc1.P | COC(OP)OCc1ccncc1 | 3.07 ± 0.04 | 0.23 ± 0.04
COC(=O)OCc1ccc(N)cc1.P | COC(OP)OCc1ccc(N)cc1 | 3.10 ± 0.04 | 0.26 ± 0.04
COC(=O)OCC1CC1.c1c[nH]cn1 | COC(=O)OC[C@@H]1C[C@@H]1[C@H]1C=NCN1 | 3.20 ± 0.04 | 0.21 ± 0.04
C=CN(C)C.COC(=O)OC | COC(=O)OCC[CH-][NH+](C)C | 3.29 ± 0.03 | 1.53 ± 0.03
C#CCOC(=O)OC.C=CC=C | C=C/C=C\C(=C)COC(=O)OC | 3.35 ± 0.02 | -1.81 ± 0.02
C=CC(=C)C.COC(=O)OCBr | C=C=C(C)COC(OC)OCBr | 3.45 ± 0.04 | 1.32 ± 0.04